Calculated relative energies of isomers, kcal/mol (electronic energies, gas phase; best shapes found; machine-learned potential, ±0.8 kcal/mol)

C[C@@]1(BO)C[C@@H](CC#N)CO1 < C[C@]1(O)BOC[C@H](CC#N)C1 < C=C(CC#N)CC(C)(O)BO < CC(=O)BOCC(C)CC#N < C[C@]1(O)BOC[C@H](C=C=N)C1
0.0, 2.3, 10.2, 11.9, 30.2

---

C=C1COC(C)CC(OC)=N1 < C=C(CC(C)OCC#N)OC < C=COCC1=NC(C)(OC)C1 < CO[C@]12CC(=N1)CO[C@H](C)C2
0.0, 11.5, 31.8, 40.2